[1,3] hydrogen shift, calculated (gas phase, no zero-point energy; closed-shell steps only; machine-learned potential)

reaction energy, barrier in kJ/mol
CONC(=S)C#CN | CO/N=C(/S)C#CN | 2 ± 2 | 132 ± 2
OC(O)=C1B[SiH2]C1 | O=C(O)C1B[SiH2]C1 | -29 ± 2 | 163 ± 2
CCC(C)/C(C[NH+]=O)=N/[O-] | CC[C@H](C)[C@@H](CN=O)N=O | 4 ± 9 | 164 ± 9
CCN(C)/C(O)=N/O | CC[NH+](C)/C([O-])=N/O | 63 ± 2 | 167 ± 2
S=C1NC2CC1=NO2 | SC1=NC2CC1=NO2 | 41 ± 2 | 188 ± 3
[N-]=[N+]=CC(N)=O | [N-]=[N+]=CC(=N)O | 52 ± 2 | 191 ± 2
CC(=N)[SiH2]C(=O)F | C/C(N)=[SiH]/C(=O)F | 47 ± 2 | 198 ± 2
OC1C=C(S)O[SiH2]1 | OC1CC(=S)O[SiH2]1 | -41 ± 2 | 201 ± 2
[N-]=[N+]=C[N+](=O)[O-] | [N-]=[N+]=C=[N+]([O-])O | 93 ± 2 | 207 ± 2
CCC=C=CO | CC/C=C\C=O | -96 ± 1 | 210 ± 1
CC1ON1C(=O)P | CC1ON1C(O)=P | 45 ± 2 | 214 ± 2
C=C(C=C(C)C)CN=O | C=C(C=C(C)C)/C=N/O | -81 ± 3 | 241 ± 3
CC/C(CS)=N\C | CC/C(=C\S)NC | 4 ± 2 | 246 ± 2
C=C(O)C(C)C#N | CC(=O)C(C)C#N | -45 ± 2 | 251 ± 2
C=C(F)SC(=O)CC=O | C=C(F)SC(=O)/C=C/O | 9 ± 3 | 256 ± 3
CC(=O)CC(F)=C=O | C/C(O)=C\C(F)=C=O | 24 ± 2 | 256 ± 2
N=NC(N)CC=O | N/N=C(/N)CC=O | -51 ± 2 | 266 ± 2
CC[Si](N)(CCl)CBr | CC[Si]([NH3+])([CH-]Cl)CBr | 220 ± 2 | 274 ± 2
C=C(N)C(C)(CN)CBr | CC(=N)C(C)(CN)CBr | -5 ± 3 | 278 ± 3
C=CC(C)(F)C(C)=N | C=CC(C)(F)C(=C)N | 19 ± 2 | 287 ± 2
O=C1CC/C(=C/S)C(=O)C1 | O=C1CC(O)=CC/C1=C/S | 37 ± 3 | 289 ± 3
CCC(Cl)C(=O)SOC | CC/C(Cl)=C(\O)SOC | 66 ± 3 | 293 ± 3
C=C(Cl)C(=O)/C=C\C | C=C(Cl)C(O)=C=CC | 92 ± 2 | 299 ± 2
CNC1(CF)CC1 | C[NH2+]C1([CH-]F)CC1 | 298 ± 2 | 314 ± 2
CCC(=O)O/C(CBr)=N/C | C/C=C(\O)O/C(CBr)=N/C | 76 ± 3 | 335 ± 3